Substituent effects on [R]CN=C=N with ammonium (hydrogen transfer between molecules), calculated (gas phase, no zero-point energy; relative to the pair in contact; lowest routes found; machine-learned potential, ±3 kJ/mol)

R = tert-butyl: CC(C)(C)CN=C=N.[NH4+] → CC(C)(C)CNC#[NH+].N

barrier, kJ/mol
N=C=NCc1ccc(Cl)cc1.[NH4+] → N.[NH+]#CNCc1ccc(Cl)cc1: 7
CC(=O)CN=C=N.[NH4+] → CC(=O)CNC#[NH+].N: 8
CN(C)CN=C=N.[NH4+] → CN(C)CNC#[NH+].N: 20
CC(=O)CCN=C=N.[NH4+] → CC(=O)CCNC#[NH+].N: 22
CC(C)(C)CN=C=N.[NH4+] → CC(C)(C)CNC#[NH+].N: 22
CCN=C=N.[NH4+] → CCNC#[NH+].N: 25
CS(=O)CN=C=N.[NH4+] → CS(=O)CNC#[NH+].N: 34
COC(=O)CN=C=N.[NH4+] → COC(=O)CNC#[NH+].N: 58